Computed reactions, easiest found (gas phase, no zero-point energy; products apart, ions in contact; machine-learned potential)

product, barrier, reaction energy (kcal/mol)

Start: C=C1C=CC(=O)NC1Cl
C=C1C=CC(=O)N=C1.Cl	28 ± 1	21 ± 1  (loss of hydrogen chloride)
C=C1C=CC(=O)[NH+]=C1.[Cl-]	34 ± 1	33 ± 1  (dissociation)
C=C1C=C=C(O)NC1Cl	71 ± 1	60 ± 1  ([1,3] hydrogen shift)
C=C(/C=C\C=O)C(=N)Cl	92 ± 1	31 ± 1
C=C/C=C\C(=O)/N=C\Cl	96 ± 2	28 ± 1

Start: O=C(Br)C(=O)C1=NNC1
C=C(N=N)C(=O)C(=O)Br	30 ± 1	-6 ± 1  (ring opening)
C=N.N#CC(=O)C(=O)Br	43 ± 2	-9 ± 1  (retro-[2+2] cycloaddition)
O=C(Br)/C([O-])=C1/CN=[NH+]1	62 ± 1	9 ± 1  ([1,2] hydrogen shift)
[O-]/C(Br)=C(/O)C1=C[NH+]=N1	63 ± 1	29 ± 1  ([1,4] hydrogen shift)
O=C(Br)/C(O)=C1\CN=N1	85 ± 1	3 ± 1  ([1,5] hydrogen shift)

Start: CNC([SiH3])(CO)N(C)C
C=C(NC)N(C)C.O[SiH3]	47 ± 1	-24 ± 1
C=O.CNC([SiH3])N(C)C	86 ± 1	20 ± 1  (loss of formaldehyde)